Calculated reactions (gas phase, no zero-point energy; reactants and products apart)

ClCCCS[C:2]1([OH:1])C[NH:3]1 → ClCCCS[C:2](C[NH2:3])=[O:1] (rearrangement): broken O1–H4, C2–N3; formed N3–H4; ΔE = -30.1 ± 0.6 kcal/mol   Ea = 38.9 ± 0.6 kcal/mol

O[C:1]1(SCCCCl)N[CH2:2]1 → O/[C:1](=[NH+]\[CH2-:2])SCCCCl (ring opening): broken C1–C2; ΔE = 20.9 ± 0.6 kcal/mol   Ea = 51.0 ± 2.1 kcal/mol

ClCCC[S:3][C:2]1([OH:1])CN1 → C1N[C:2]1=[O:1].ClCCC[SH:3] (fragmentation): broken O1–H4, C2–S3; formed S3–H4; ΔE = 17.5 ± 0.6 kcal/mol   Ea = 51.4 ± 0.7 kcal/mol

ClCCCS[C:2]1([OH:1])C[NH:3]1 → ClCCCS[C:2]1=[N:3]C1.[OH2:1] (loss of water): broken O1–C2, N3–H4; formed O1–H4; ΔE = 16.6 ± 0.6 kcal/mol   Ea = 63.0 ± 0.6 kcal/mol

O[C:1]1([S:2]CCCCl)C[NH:3]1 → ClCCC[SH:2].O[C:1]1=[N:3]C1 (fragmentation): broken C1–S2, N3–H4; formed S2–H4; ΔE = 25.4 ± 0.6 kcal/mol   Ea = 63.8 ± 0.6 kcal/mol

N[SiH2:3]CF.SC(C(Cl)=[CH2:1])=[S:2] → N[SiH:3](CF)[S:2]/C(S)=C(/Cl)[CH3:1] (addition): broken Si3–H4; formed C1–H4, S2–Si3; ΔE = -46.8 ± 0.7 kcal/mol   Ea = 19.7 ± 0.7 kcal/mol

N[SiH2:3]CF.S=C(S)[C:2](Cl)=[CH2:1] → N[Si@@H:3](CF)[C@@:2](Cl)(C(=S)S)[CH3:1] (addition): broken Si3–H4; formed C1–H4, C2–Si3; ΔE = -35.6 ± 0.7 kcal/mol   Ea = 27.7 ± 0.7 kcal/mol

N[SiH2:3]CF.SC(C(Cl)=[CH2:1])=[S:2] → N[SiH:3](CF)[CH2:1]C(Cl)=C(S)[SH:2] (addition): broken Si3–H4; formed C1–Si3, S2–H4; ΔE = -29.2 ± 0.7 kcal/mol   Ea = 40.7 ± 0.7 kcal/mol

N[SiH2][CH2:3]F.SC(C(Cl)=[CH2:1])=[S:2] → N[SiH2][CH:3](F)[S:2]/C(S)=C(/Cl)[CH3:1] (addition): broken C3–H4; formed C1–H4, S2–C3; ΔE = -23.1 ± 0.7 kcal/mol   Ea = 42.2 ± 2.1 kcal/mol

C#CC(=[CH2:1])[OH:2].OC1(S)[CH:3]=[C:4]1Br → C#CC([CH2:1][C@@:4]1(Br)[C@](O)(S)[CH2:3]1)=[O:2] (addition): broken O2–H5; formed C1–C4, H5–C3; ΔE = -55.7 ± 0.8 kcal/mol   Ea = 17.3 ± 0.8 kcal/mol

OC(C#[CH:1])=[CH2:2].OC1(S)[CH:3]=[C:4]1Br → OC1=C=[CH:1][C@@H:3]2[C@@](O)(S)[C@:4]2(Br)[CH2:2]1 ([4+2] cycloaddition): formed C1–C3, C2–C4; ΔE = -45.3 ± 0.8 kcal/mol   Ea = 19.3 ± 0.8 kcal/mol

C#C[C:1](O)=[CH2:2].SC1([OH:3])C=C1Br → C#C[C@@:1](O)([CH3:2])[O:3][C@]1(S)C=C1Br (addition): broken O3–H4; formed C1–O3, C2–H4; ΔE = -18.3 ± 0.8 kcal/mol   Ea = 42.4 ± 0.8 kcal/mol

C=C(O)[C:2]#[CH:1].SC1([OH:3])C=C1Br → C=C(O)[C:2](=[CH2:1])[O:3]C1(S)C=C1Br (addition): broken O3–H4; formed C1–H4, C2–O3; ΔE = -33.2 ± 0.8 kcal/mol   Ea = 47.0 ± 0.8 kcal/mol

CC([OH:1])[C:2](Br)([SH:3])[Br:4] → CC([OH:1])[C:2](Br)=[S:3].[BrH:4] (loss of hydrogen bromide): broken O1–H5, C2–Br4, S3–H6; formed O1–H6, Br4–H5; ΔE = 10.7 ± 0.5 kcal/mol   Ea = 28.9 ± 0.5 kcal/mol

CC(O)[C:1](Br)([SH:2])[Br:3] → CC(O)[C-:1](Br)[SH+:2][Br:3] ([1,2] shift of a group): broken C1–Br3; formed S2–Br3; ΔE = 24.8 ± 0.5 kcal/mol   Ea = 45.6 ± 2.1 kcal/mol

SC(Br)(Br)[CH:2]([CH3:1])[OH:3] → SC(Br)(Br)[CH:2]=[CH2:1].[OH2:3] (loss of water): broken C1–H4, C2–O3; formed O3–H4; ΔE = 18.7 ± 0.5 kcal/mol   Ea = 76.0 ± 0.5 kcal/mol

C[CH:1]([OH:2])[C:3](S)(Br)Br → C[CH:1]=[O:2].S[CH:3](Br)Br (loss of acetaldehyde): broken C1–C3, O2–H4; formed C3–H4; ΔE = 18.0 ± 0.5 kcal/mol   Ea = 82.6 ± 0.6 kcal/mol